Isomers by computed energy, kcal/mol (electronic energies, gas phase; best shapes found; machine-learned potential, ±0.6 kcal/mol)

isomer,energy
O=C(S)C(=O)CF,0
O=C(CF)C(O)=S,4
O=C1SC1(O)CF,15
OC1(CF)OC1=S,27

isomer,energy
C=CNC/C(N)=C/CF,0
C=CC(N)(/C=C\F)CN,7
C[C@@H]1NC[C@]1(N)/C=C\F,12
C[C@@H]1NC[C@@]12N[C@@H]2CF,23
C[C@@H]1NC[C@]1([NH3+])/[C-]=C\F,78